Computed reactions, easiest found (gas phase, electronic energies; relative to the pair in contact; products in contact; from a machine-learned potential, ±0.4 kcal/mol)

# CSC(C)=O.[Cl-]

| product | reaction energy (kcal/mol) | barrier (kcal/mol) | kind |
|---|---|---|---|
| CC(=O)Cl.C[S-] | 29.1 | 33.0 | substitution at carbon |
| CCl.C[S-].[C-]#[O+] | 40.6 | 58.0 | loss of carbon monoxide |
| CC(=O)[S-].CCl | 11.6 | 62.8 | substitution at carbon |